Calculated reactions (gas phase, electronic energies; relative to separate molecules; from a machine-learned potential, ±0.9 kcal/mol)

C1=[C:2]2CC2[CH:1]=N1.Sc1c[c:4](=[O:3])oo1>>SC1=C[C@@:4]2(OO1)[C@:2]13C=N[C@@H:1]([C@H]1C3)[O:3]2
formed C1-O3, C2-C4
Ea = 38.0 kcal/mol